Addition: 6 computed examples (gas phase, electronic energies; relative to separate molecules; closed-shell steps only; ±0.6 kcal/mol)

(reaction energy, barrier; kcal/mol)
COC/C=C\O.S | COCC(S)CO | -17 | 61
CC(C)(C)/C=C/O.[SiH4] | CC(C)(C)C([SiH3])CO | -22 | 60
O.O/C=C/Cc1ccccc1 | O/C=C/CC1=CC=CCC1O | +21 | 74
CC(=O)O.N#C/C=C\O | C=C(O)OC(O)CC#N | +14 | 49
O/C=C/S.c1ccoc1 | O[C@H](C=S)[C@H]1CC=CO1 | -10 | 31
CS.O/C=C/CF | CSC(CO)CF | -20 | 52